[R]c1ccn[nH]1 ([1,5] hydrogen shift): computed barriers for 40 substituents R (electronic energies, gas phase; lowest routes found; machine-learned potential, ±0.02 eV)

R = trimethylsilyl: C[Si](C)(C)c1ccn[nH]1 → C[Si](C)(C)c1cc[nH]n1

barrier, reaction energy (eV)
R = ethynyl, 2.23, 0.03
R = cyclobutyl, 2.15, -0.01
R = acetyl, 2.29, 0.03
R = carboxymethyl, 2.25, 0.03
R = hydroxy, 2.12, -0.17
R = aminomethyl, 2.23, 0.05
R = methoxymethyl, 2.20, 0.00
R = trifluoromethyl, 2.20, -0.06
R = cyano, 2.24, -0.04
R = cyanomethyl, 2.15, -0.08
R = tert-butyl, 2.15, -0.01
R = methoxycarbonyl, 2.34, 0.10
R = cyclopropyl, 2.12, -0.03
R = methoxy, 2.05, -0.12
R = ethyl, 2.15, -0.02
R = isopropyl, 2.15, -0.02
R = 2-oxopropyl, 2.20, 0.00
R = chloromethyl, 2.17, -0.05
R = mercapto, 2.17, 0.01
R = difluoromethyl, 2.19, -0.09
R = oxiranyl, 2.20, -0.01
R = fluoromethyl, 2.18, -0.04
R = formyl, 2.29, 0.01
R = hydroxymethyl, 2.20, -0.02
R = amino, 2.01, -0.11
R = dimethylphosphino, 2.22, 0.05
R = fluoro, 2.06, -0.16
R = methyl, 2.16, -0.01
R = dihydroxyboryl, 2.34, 0.11
R = carboxy, 2.34, 0.05
R = chloro, 2.15, -0.06
R = isopropenyl, 2.18, -0.02
R = acetoxy, 2.16, -0.03
R = 2-hydroxyethyl, 2.25, 0.08
R = dimethylamino, 2.00, -0.10
R = trifluoromethoxy, 2.10, -0.13
R = silyl, 2.23, 0.05
R = bromo, 2.16, -0.04
R = methylthio, 2.09, -0.07
R = trimethylsilyl, 2.21, 0.07